Calculated relative energies of isomers, kcal/mol (electronic energies, gas phase; best shapes found; from a machine-learned potential)

| isomer | energy |
|---|---|
| BrC1CP1 | 0.0 |
| P=CCBr | 0.4 ± 0.3 |
| P/C=C/Br | 2.6 ± 0.3 |

| isomer | energy |
|---|---|
| CC=C=CC(=O)CBr | 0.0 |
| CC#C/C=C(\O)CBr | 3.4 ± 0.6 |
| CC=C=C/C(O)=C/Br | 9.7 ± 0.6 |